[3,3] sigmatropic shift, calculated barrier and reaction energy (electronic energies, gas phase; machine-learned potential)

barrier, reaction energy in kcal/mol
- CC(O)=C=C(C)OC=O → CC#CC(C)(O)OC=O: 34.6 ± 0.5, -4.1 ± 0.4
- C=CC(C)(N=O)N=C=O → C/C(=C/COC#N)N=O: 50.3 ± 0.6, 27.1 ± 0.6
- C=C([SiH3])C#CSN=C=C=O → C=C([SiH3])C(=C=S)C(=O)C#N: 1.2 ± 0.7, -62.0 ± 0.7
- C=CC(C)(N=O)N=C=O → C/C(=C\COC#N)N=O: 48.6 ± 0.7, 26.9 ± 0.6
- C=NCOC1=CC1(C)OCC → C=NC[C@H]1C(=O)[C@@]1(C)OCC: 28.6 ± 0.8, -23.4 ± 0.8
- C=CCC(C)C=C=CC → C=CCC(/C=C\C)=C/C: 30.0 ± 0.4, -13.0 ± 0.4